Hydrogen transfer between molecules: 6 computed examples (gas phase, electronic energies; relative to separate molecules; products in contact)

(barrier, reaction energy; kcal/mol)
C=C1N=N1.CNC(C)C#N>>C/[NH+]=C(/C)C#N.CC1=N[N-]1  49.4 ± 2.2  17.2 ± 2.1
CS(=O)(=O)C=N.[CH2-][S+](C)C>>CS(=O)([O-])=C=N.C[S+](C)C  14.1 ± 0.7  1.1 ± 0.7
O=C(O)CCCl.[CH2-][S+](C)C>>C[S+](C)C.[O-]/C(O)=C/CCl  22.1 ± 0.7  0.3 ± 0.7
O=C(O)CCCl.[CH2-][S+](C)C>>C[S+](C)C.O=C([O-])CCCl  -13.7 ± 0.7  -26.2 ± 0.7
O=C(O)CCCl.[CH2-][S+](C)C>>C[S+](C)C.[O-]/C(O)=C\CCl  14.4 ± 0.7  -1.3 ± 0.7
O=NSCO.O=c1[nH]c(P)cs1>>O=C1NC(=P)C=[S+]1.[O-]NSCO  30.1 ± 2.2  22.2 ± 2.2